Computed activation energies (gas phase, no zero-point energy; closed-shell steps only; machine-learned potential)

From CN1CCC(CCl)C1

| product | barrier (kJ/mol) |
|---|---|
| C=C1CCN(C)C1.Cl | 257 ± 2 |
| CN1CCC(Cl)CC1 | 297 ± 2 |
| C[NH+]1[CH-]C(CCl)CC1 | 331 ± 2 |
| CCl.CN1CC=CC1 | 395 ± 9 |